Computed reactions, easiest found (gas phase, no zero-point energy; relative to separate molecules; products apart, ions in contact; closed-shell steps only)

{
  "reactant": "CC(=S)C(=O)C#CS",
  "reactions_ev": [
    {
      "product": "CC1=[S+]/C(=C\\[S-])C1=O",
      "reaction_energy": 0.34,
      "barrier": 1.89,
      "error": 0.09
    },
    {
      "product": "C=C([S-])C(=O)C=C=[SH+]",
      "reaction_energy": 1.67,
      "barrier": 2.55,
      "error": 0.09,
      "type": "[1,4] hydrogen shift"
    },
    {
      "product": "C=C=S.O=C=C=CS",
      "reaction_energy": 1.16,
      "barrier": 2.75,
      "error": 0.03
    }
  ]
}


{
  "reactant": "C=CO.COC(C)=O",
  "reactions_ev": [
    {
      "product": "COC(C)(O)CC=O",
      "reaction_energy": -0.23,
      "barrier": 1.06,
      "error": 0.01,
      "type": "addition"
    },
    {
      "product": "C=COC(C)(O)OC",
      "reaction_energy": 0.15,
      "barrier": 1.61,
      "error": 0.01,
      "type": "addition"
    },
    {
      "product": "C=C(OC)OC(C)O",
      "reaction_energy": 0.24,
      "barrier": 2.01,
      "error": 0.01,
      "type": "addition"
    },
    {
      "product": "C=C(OC)OCCO",
      "reaction_energy": 0.71,
      "barrier": 2.65,
      "error": 0.01,
      "type": "addition"
    },
    {
      "product": "COC(C)OCC=O",
      "reaction_energy": 0.37,
      "barrier": 2.95,
      "error": 0.01,
      "type": "addition"
    },
    {
      "product": "COCC(O)C(C)=O",
      "reaction_energy": -0.12,
      "barrier": 2.99,
      "error": 0.01
    }
  ]
}


{
  "reactant": "C=CC(=C)C.CC(=O)OCBr",
  "reactions_ev": [
    {
      "product": "C=CC(=C)CC(C)(O)OCBr",
      "reaction_energy": -0.03,
      "barrier": 1.83,
      "error": 0.03,
      "type": "addition"
    },
    {
      "product": "C=CC(C)(C)OC(=C)OCBr",
      "reaction_energy": 0.73,
      "barrier": 1.98,
      "error": 0.03,
      "type": "addition"
    },
    {
      "product": "C=CC(C)COC(=C)OCBr",
      "reaction_energy": 0.87,
      "barrier": 2.28,
      "error": 0.03,
      "type": "addition"
    },
    {
      "product": "C=CC(C)(CBr)COC(C)=O",
      "reaction_energy": -0.98,
      "barrier": 2.33,
      "error": 0.03
    }
  ]
}


{
  "reactant": "CS(=O)(=O)c1ccc(C=[N+]=[N-])o1",
  "reactions_ev": [
    {
      "product": "CS(=O)(=O)C1=CC2N=NC=C2O1",
      "reaction_energy": 1.02,
      "barrier": 1.59,
      "error": 0.04,
      "type": "ring closure (ring of 5)"
    }
  ]
}


{
  "reactant": "CC([SiH3])[Br+]CO",
  "reactions_ev": [
    {
      "product": "OCBr.[CH2+]C[SiH3]",
      "reaction_energy": 0.89,
      "barrier": 1.14,
      "error": 0.02
    }
  ]
}


{
  "reactant": "C[Si](C)(C)CC(=O)OCCF",
  "reactions_ev": [
    {
      "product": "C=CF.C[Si](C)(C)CC(=O)O",
      "reaction_energy": 0.66,
      "barrier": 2.54,
      "error": 0.03
    },
    {
      "product": "C=COC(=O)C[Si](C)(C)C.F",
      "reaction_energy": 0.53,
      "barrier": 2.94,
      "error": 0.03,
      "type": "loss of hydrogen fluoride"
    },
    {
      "product": "C[Si](C)(C)/C=C(\\O)OCCF",
      "reaction_energy": 1.07,
      "barrier": 3.11,
      "error": 0.03,
      "type": "[1,3] hydrogen shift"
    },
    {
      "product": "C[Si](C)(C)C=C=O.OCCF",
      "reaction_energy": 1.43,
      "barrier": 3.25,
      "error": 0.03
    },
    {
      "product": "C[Si](C)(C)CC=O.O=CCF",
      "reaction_energy": 1.47,
      "barrier": 3.4,
      "error": 0.03
    },
    {
      "product": "C=[Si](C)C.CC(=O)OCCF",
      "reaction_energy": 2.42,
      "barrier": 4.1,
      "error": 0.04
    }
  ]
}


{
  "reactant": "[SiH3]c1ccc(Br)o1",
  "reactions_ev": [
    {
      "product": "BrC1=CC=C[SiH2]O1",
      "reaction_energy": -1.24,
      "barrier": 3.03,
      "error": 0.02
    },
    {
      "product": "[SiH2-]C1C=CC(Br)=[O+]1",
      "reaction_energy": 1.84,
      "barrier": 3.08,
      "error": 0.02,
      "type": "[1,2] hydrogen shift"
    },
    {
      "product": "[SiH2]=C1C=CC(Br)O1",
      "reaction_energy": 1.23,
      "barrier": 3.14,
      "error": 0.02,
      "type": "[1,5] hydrogen shift"
    },
    {
      "product": "O=C(Br)C=C=C[SiH3]",
      "reaction_energy": 0.58,
      "barrier": 3.14,
      "error": 0.02
    },
    {
      "product": "O=C(Br)/C=C\\C=[SiH2]",
      "reaction_energy": 0.77,
      "barrier": 3.25,
      "error": 0.02
    },
    {
      "product": "O=C(Br)CC=C=[SiH2]",
      "reaction_energy": 1.46,
      "barrier": 3.94,
      "error": 0.09
    }
  ]
}


{
  "reactant": "COC(=O)Cc1ccc(OC)cc1.[SiH4]",
  "reactions_ev": [
    {
      "product": "COc1ccc(CC(OC)O[SiH3])cc1",
      "reaction_energy": -1.08,
      "barrier": 1.61,
      "error": 0.04,
      "type": "addition"
    }
  ]
}